[R]CC(=O)SC with ethanol (addition): computed barriers for 5 substituents R (gas phase, electronic energies; relative to separate molecules; closed-shell steps only; lowest routes found; ±0.8 kcal/mol)

R = cyanomethyl: CCO.CSC(=O)CCC#N → CSC(O)(CCO)CCC#N

barrier, reaction energy (kcal/mol)
R = dihydroxyboryl, 78.1, -6.1
R = 2-furyl, 83.5, -3.7
R = bromo, 83.7, -7.3
R = cyanomethyl, 84.5, -1.7
R = fluoromethyl, 85.2, -3.5